Easiest reactions found, calculated (gas phase, no zero-point energy; reactants and products apart; closed-shell steps only; from a machine-learned potential)

reaction, barrier, reaction energy (kJ/mol)
C/C(N)=N/CC(N)CCl>>C=C(N)C/N=C(/C)N.Cl  240 ± 3  +57 ± 3
C/C(N)=N/CC(N)CCl>>CC1=NCC(CCl)N1.N  258 ± 3  +15 ± 3
C/C(N)=N/CC(N)CCl>>C=C(N)NCC(N)CCl  268 ± 3  +47 ± 3
C/C(N)=N/CC(N)CCl>>C=NC(C)N.N=CCCl  277 ± 3  +153 ± 3
C/C(N)=N/CC(N)CCl>>C=NC(C)=N.NCCCl  308 ± 3  +129 ± 3
C/C(N)=N/CC(N)CCl>>C=NC(C)N.N/C=C/Cl  313 ± 3  +163 ± 3
C/C(N)=N/CC(N)CCl>>C/C(N)=N/CC=N.CCl  434 ± 3  +87 ± 3
C=C1CC2(NB2N)OCN1>>CC1=[NH+]COC2(C1)N=[B-]2N  165 ± 3  +137 ± 3
C=C1CC2(NB2N)OCN1>>CC1=[NH+]COC2(C1)N[B-]2=N  231 ± 3  +215 ± 3
C=C1CC2(NB2N)OCN1>>C=C(CC1=NB1N)NCO  244 ± 3  +17 ± 3
C=C1CC2(NB2N)OCN1>>C=NC(=C)CC1(O)NB1N  272 ± 3  +42 ± 3
C=C1CC2(NB2N)OCN1>>C=C1CC(N)(B=N)OCN1  293 ± 3  +40 ± 3
C=C1CC2(NB2N)OCN1>>CC1=[NH+][CH-]OC2(C1)NB2N  313 ± 3  +136 ± 3
C=NNCN.Cc1cc(F)n[nH]1>>CC1(C/N=N/CN)CC(F)=NN1  156 ± 4  +1 ± 4
C=NNCN.Cc1cc(F)n[nH]1>>C=NN(CN)C1(C)CC(F)=NN1  227 ± 4  +22 ± 4
C#CN1OC1N.CSSC#CBr>>CSSC1=C(Br)C1C#N.NC=O  61 ± 9  -419 ± 4